Computed reactions and barriers (electronic energies, gas phase; relative to separate molecules; ±0.8 kcal/mol)

CO[CH:1]=C(O)[OH:2].ClC1C[C:4]1=[CH2:3] → CO[C@@H:1](C(O)=[O:2])[C@:4]1([CH3:3])C[C@H]1Cl (addition): broken O2–H5; formed C1–C4, H5–C3; activation energy 14.3 kcal/mol, ΔE = -63.5 kcal/mol

CO[CH:1]=[C:2](O)O.Cl[CH:4]1CC1=[CH2:3] → CO[CH2:1][C:2](O)(O)[CH2:3]C1=[C:4](Cl)C1 (addition): broken C4–H5; formed C1–H5, C2–C3; activation energy 53.8 kcal/mol, ΔE = -15.7 kcal/mol